Isomers by computed energy, kcal/mol (gas phase, electronic energies; best shapes found; from a machine-learned potential, ±0.6 kcal/mol)

C/C(N)=C\C(C)=C\C=O  0.0
C=C(/C=C(\C)N)CC=O  5.6
C=C(/C=C/O)/C=C(\C)N  10.7
C/C(N)=C\C1=CC(O)C1  18.2
CC(=N)CC1=CC(O)C1  19.5

---

C/C(=C/CN)C(F)=S  0.0
CC(F)(C=S)/C=C\N  0.2
C[C@@]1(F)C(=S)[C@@H]1CN  24.4
CC1(F)C(S)=C1CN  27.5
C[C@]1(F)[C@H]2C[NH2+][C@]21[S-]  36.1

---

C#CCC(C)([O-])OC  0.0
[CH-]=C(CC(C)=O)OC  8.5
COC1(C)C[C-]=CO1  9.1
[C-]#CCC(C)(O)OC  9.5
[CH-]=C=CC(C)(O)OC  13.6
CO/C=[C-]\CC(C)=O  14.5
C#CCC([CH2-])(O)OC  34.9

---

S=CCC1NNSS1  0.0
S=C/C=C/NNSS  7.6
S=CCC(S)NN=S  13.9
S=CC/C=[NH+]\NS[S-]  28.6